Easiest reactions found, calculated (gas phase, no zero-point energy; relative to separate molecules; products apart, ions in contact; closed-shell steps only; machine-learned potential)

N[C@H]1CS[C@@](Cl)(C=S)[C@@H]1N
- N[C@@H]1[C@@H]2CS[C@@]1(Cl)CSN2: barrier 64 ± 1 kcal/mol, energy change -7 ± 1 kcal/mol
- CS[C@@](Cl)(C=S)[C@H](N)C=N: barrier 103 ± 1 kcal/mol, energy change +20 ± 1 kcal/mol

C=C(N=O)/C(=C/C)C[SiH3]
- CC1CC(N=O)=C1C[SiH3]: barrier 38 ± 1 kcal/mol, energy change +2 ± 1 kcal/mol  (ring closure (ring of 4))
- C=C1NO[SiH2]C/C1=C\C: barrier 38 ± 1 kcal/mol, energy change -50 ± 1 kcal/mol
- C/C=C1\C[SiH2][N+]([O-])=C1C: barrier 46 ± 1 kcal/mol, energy change -46 ± 1 kcal/mol
- C/C=C1\C[SiH2]C\C1=N/O: barrier 48 ± 1 kcal/mol, energy change -39 ± 1 kcal/mol
- C/C=C1\C[SiH2]ON=C1C: barrier 49 ± 1 kcal/mol, energy change -59 ± 1 kcal/mol
- C=C(N=O)C1(CC)C[SiH2]1: barrier 55 ± 1 kcal/mol, energy change +10 ± 1 kcal/mol

CCNC1=CC1
- C=C[C]NCC: barrier 37 ± 1 kcal/mol, energy change -1 ± 1 kcal/mol  (ring opening)
- C=C.N=C1CC1: barrier 56 ± 1 kcal/mol, energy change +8 ± 1 kcal/mol  (loss of ethylene)
- C/C=[NH+]/[C-]1CC1: barrier 58 ± 1 kcal/mol, energy change +18 ± 1 kcal/mol  ([1,4] hydrogen shift)
- C=C.NC1=CC1: barrier 81 ± 1 kcal/mol, energy change +21 ± 1 kcal/mol  (loss of ethylene)

CC[C@]1(C)NC[C@H](C)C[C@@H]1C
- C=C(CC)[C@@H](C)C[C@@H](C)CN: barrier 79 ± 1 kcal/mol, energy change +19 ± 1 kcal/mol
- CC[C@@H](C)[C@@H](C)C[C@@H](C)C=N: barrier 88 ± 2 kcal/mol, energy change +13 ± 1 kcal/mol
- C=C1NC[C@H](C)C[C@@H]1C.CC: barrier 98 ± 1 kcal/mol, energy change +18 ± 1 kcal/mol  (loss of ethane)

C=C1[C@H](C)N(C)OC[C@H]1C
- C=N[C@@H](C)C(=C)[C@H](C)CO: barrier 60 ± 1 kcal/mol, energy change -20 ± 1 kcal/mol

O=C1OC([O-])=CC1(O)C(F)F
- O=C(O)/C=C(\C(=O)[O-])C(F)F: barrier 22 ± 1 kcal/mol, energy change -24 ± 1 kcal/mol
- O=C1CC([O-])(C(F)F)C(=O)O1: barrier 31 ± 1 kcal/mol, energy change +2 ± 1 kcal/mol  ([1,3] hydrogen shift)
- O=C(O)C(O)(C#C[O-])C(F)F: barrier 54 ± 1 kcal/mol, energy change +24 ± 1 kcal/mol
- O=C1OC(O)=CC1([O-])C(F)F: barrier 68 ± 1 kcal/mol, energy change +35 ± 1 kcal/mol  ([1,5] hydrogen shift)

CCC1(Cl)OCNCC(=S)O1
- C=NCC(=S)OC(=O)CC.Cl: barrier 19 ± 1 kcal/mol, energy change +9 ± 1 kcal/mol  (loss of hydrogen chloride)
- C=[NH+]CC(=S)OC(=O)CC.[Cl-]: barrier 22 ± 1 kcal/mol, energy change +16 ± 1 kcal/mol  (loss of chloride)
- CCC(=O)Cl.S=C1CNCO1: barrier 44 ± 1 kcal/mol, energy change -2 ± 1 kcal/mol
- CC[C@]1(Cl)OCN2C[C@]2(S)O1: barrier 52 ± 1 kcal/mol, energy change +18 ± 1 kcal/mol
- C=C(S)OC(Cl)(CC)OC=N: barrier 69 ± 1 kcal/mol, energy change +18 ± 1 kcal/mol
- S[C@]12CC[C@](Cl)(OCNC1)O2: barrier 71 ± 1 kcal/mol, energy change -10 ± 1 kcal/mol

CC1C=CC=N1.OC1O/C1=C/Cl
- C[C@H]1[C@H]2C=CN1[C@H](Cl)[C@@]21O[C@@H]1O: barrier 22 ± 1 kcal/mol, energy change -24 ± 1 kcal/mol  ([4+2] cycloaddition)
- CC1=N[C@H]([C@]2(CCl)O[C@H]2O)C=C1: barrier 28 ± 1 kcal/mol, energy change -40 ± 1 kcal/mol  (addition)

CCC(C)(C#N)NC=O
- C=C(C#N)CC.N=CO: barrier 62 ± 1 kcal/mol, energy change +27 ± 1 kcal/mol
- C/C=C(\C)C#N.N=CO: barrier 63 ± 1 kcal/mol, energy change +25 ± 1 kcal/mol
- C/C=C(/C)C#N.NC=O: barrier 85 ± 1 kcal/mol, energy change +13 ± 1 kcal/mol
- C=C(C#N)CC.NC=O: barrier 85 ± 1 kcal/mol, energy change +16 ± 1 kcal/mol
- CCC1(C)N=COC1=N: barrier 91 ± 1 kcal/mol, energy change +5 ± 1 kcal/mol

CC#Cc1ccon1
- CC#CC1=NC1C=O: barrier 58 ± 2 kcal/mol, energy change +16 ± 1 kcal/mol  ([1,3] shift of a group)
- C=C=C=C1C=CON1: barrier 72 ± 1 kcal/mol, energy change +37 ± 1 kcal/mol  ([1,5] hydrogen shift)

OB(O)c1ccon1
- O=CC=C=NB(O)O: barrier 43 ± 1 kcal/mol, energy change -18 ± 1 kcal/mol

O=C(O)c1ccon1
- O=C([O-])c1cco[nH+]1: barrier 35 ± 1 kcal/mol, energy change +32 ± 1 kcal/mol  ([1,4] hydrogen shift)
- N#CCC=O.O=C=O: barrier 71 ± 1 kcal/mol, energy change -26 ± 1 kcal/mol  (loss of carbon dioxide)
- O=C=O.c1cnoc1: barrier 74 ± 1 kcal/mol, energy change -6 ± 1 kcal/mol  (loss of carbon dioxide)